Lowest calculated barriers found (gas phase, no zero-point energy; products apart; closed-shell steps only)

Start: O=C1OC/C(=C/SS)C1=O

| product | barrier (kcal/mol) | reaction energy (kcal/mol) | kind |
|---|---|---|---|
| O=C1OCC(=C=S)C1=O.S | 60.0 ± 0.7 | 23.0 ± 0.7 | loss of hydrogen sulfide |
| O=C1OCC(C2SS2)C1=O | 62.5 ± 0.7 | 0.8 ± 0.7 |  |
| O=CC(=O)/C(C=O)=C\SS | 79.7 ± 0.8 | 17.1 ± 0.7 |  |

---

Start: COC(S)NC=S

| product | barrier (kcal/mol) | reaction energy (kcal/mol) | kind |
|---|---|---|---|
| COC=S.N=CS | 32.2 ± 0.5 | 17.0 ± 0.5 |  |
| CO.S=CNC=S | 33.2 ± 0.5 | 8.9 ± 0.5 | loss of methanol |
| COC(S)/N=C/S | 40.6 ± 0.5 | 10.6 ± 0.5 | [1,3] hydrogen shift |
| COC([S-])[NH2+]C=S | 44.5 ± 0.5 | 37.4 ± 0.5 | [1,3] hydrogen shift |
| CO[C@H]1N[C@H](S)S1 | 47.3 ± 0.5 | 12.6 ± 0.5 |  |
| COC=S.NC=S | 47.9 ± 0.5 | 5.9 ± 0.5 |  |
| CO/C=N/C=S.S | 49.4 ± 0.5 | 17.1 ± 0.5 | loss of hydrogen sulfide |
| CO.S=C/N=C/S | 50.4 ± 0.5 | 24.6 ± 0.5 | loss of methanol |

---

Start: CN(N)C/C=C/C=N

| product | barrier (kcal/mol) | reaction energy (kcal/mol) | kind |
|---|---|---|---|
| C=CCC=N.C=NN | 52.6 ± 0.6 | 14.1 ± 0.6 |  |
| C/N=C/C=C/C=N.N | 64.4 ± 0.6 | -15.4 ± 0.6 | loss of ammonia |
| C/N=C\C=C\C=N.N | 64.7 ± 0.6 | -11.3 ± 0.6 | loss of ammonia |
| C[NH+](N)C/[C-]=C/C=N | 67.3 ± 0.6 | 63.6 ± 0.6 | [1,3] hydrogen shift |
| C=NC/C=C/C=N.N | 74.9 ± 0.6 | -8.8 ± 0.6 | loss of ammonia |

---

Start: CSSC(N)(F)/N=C/CO

| product | barrier (kcal/mol) | reaction energy (kcal/mol) | kind |
|---|---|---|---|
| C[SH]=S.N=C(F)/N=C/CO | 38.0 ± 0.7 | 36.4 ± 0.7 |  |
| CSSC(=N)/N=C/CO.F | 39.5 ± 0.7 | 9.4 ± 0.7 | loss of hydrogen fluoride |
| C=S.NC(F)(S)/N=C/CO | 70.5 ± 2.1 | 33.6 ± 0.7 |  |